[1,5] shift of a group, calculated (gas phase, no zero-point energy; closed-shell steps only; from a machine-learned potential, ±3 kJ/mol)

reaction energy, barrier in kJ/mol
- ClCc1ccc(Cl)cc1 → C=C1C=CC(Cl)(Cl)C=C1: 117, 289
- C=C(C)/C(=N\CC)OCC → C=N/C(OCC)=C(/C)CC: 37, 301
- OCOC(=S)/N=C1/CN1 → C=C1N=C(OCO)SN1: -95, 118
- COC/C=C1\CC=N1 → C=CC1=NC(OC)C1: -48, 324
- BC=C=CC=C → BC/C=C\C#C: 26, 129
- FC(F)(F)c1ccc(CCl)cc1 → FC(F)=C1C=CC(F)(CCl)C=C1: 172, 425